Lowest calculated barriers found (electronic energies, gas phase; products apart; from a machine-learned potential, ±0.8 kcal/mol)

# CC1=C(C#COC(C)ON)C1

| product | barrier (kcal/mol) | reaction energy (kcal/mol) | kind |
|---|---|---|---|
| C=CON.CC1=C(C=C=O)C1 | 31.4 | -7.2 |  |